CSC1CO1 with 9 partners: lowest computed barriers found (electronic energies, gas phase; relative to separate molecules; closed-shell steps only)

- N,N-dimethylvinylamine → CS[C@]1([C@H](C)N(C)C)CO1 (barrier 252 ± 3 kJ/mol, reaction energy -90 ± 3 kJ/mol)
- trimethylphosphine → C=C(O[PH](C)(C)C)SC (barrier 215 ± 9 kJ/mol, reaction energy -51 ± 3 kJ/mol)
- hydrogen bromide → COC(Br)SC (barrier 140 ± 2 kJ/mol, reaction energy -98 ± 2 kJ/mol)
- hydrogen sulfide → C[S+](S)[CH-]CO (barrier 117 ± 2 kJ/mol, reaction energy +23 ± 2 kJ/mol)
- methylamine → CNCC(O)SC (barrier 184 ± 2 kJ/mol, reaction energy -139 ± 2 kJ/mol)
- acetic acid → CSC(CO)CC(=O)O (barrier 223 ± 3 kJ/mol, reaction energy -148 ± 3 kJ/mol)
- dimethylamine → CSC(CO)N(C)C (barrier 160 ± 2 kJ/mol, reaction energy -146 ± 2 kJ/mol)
- ammonia → CSC(N)CO (barrier 168 ± 2 kJ/mol, reaction energy -126 ± 2 kJ/mol)
- pyrrole → CS[C@H](CO)[C@@H]1C=CC=N1 (barrier 136 ± 3 kJ/mol, reaction energy -95 ± 3 kJ/mol)